Calculated barriers for different R in [R]CC(N)N=O ([1,3] hydrogen shift) (gas phase, electronic energies; closed-shell steps only; lowest routes found; ±0.6 kcal/mol)

R = acetamido: CC(=O)NCC(N)N=O → CC(=O)NC/C(N)=N\O

barrier, reaction energy (kcal/mol)
- H  63.3  -20.5
- allyl  64.1  -20.7
- carboxy  64.5  -21.2
- acetamido  64.6  -21.2
- dimethylphosphino  65.4  -23.2